Calculated reactions and barriers (gas phase, electronic energies; reactants and products apart; closed-shell steps only)

reactant: ClC1C=C/C(=[CH:3]\[CH2:2][OH:1])S1
product: ClC1C=CC(=[CH2:3])S1.[O:1]=[CH2:2]
bonds: broken O1-H4, C2-C3; formed C3-H4
barrier: 286 ± 9 kJ/mol
reaction energy: +79 ± 3 kJ/mol

reactant: ClC1C=C/[C:3](=[CH:2]\C[OH:1])S1
product: Cl[C@H]1C=C[C@@:3]2(S1)[O:1]C[CH2:2]2
bonds: broken O1-H4; formed O1-C3, C2-H4
barrier: 286 ± 9 kJ/mol
reaction energy: +48 ± 3 kJ/mol

reactant: CO[C:3]1=C([NH2:4])OO1.FC/C=N\[CH:1]=[S:2]
product: CO[C:3]1([S:2][CH2:1]/N=C\CF)OOC1=[NH:4]
bonds: broken N4-H5; formed C1-H5, S2-C3
barrier: 67 ± 4 kJ/mol
reaction energy: -133 ± 4 kJ/mol

reactant: N[C@@H:1]1[O:2][CH2:3][C@@H:4]1F
product: N/[CH:1]=[CH:4]\F.[O:2]=[CH2:3]
bonds: broken C1-O2, C3-C4
barrier: 186 ± 2 kJ/mol
reaction energy: +63 ± 2 kJ/mol

reactant: N[C@@H:1]1[O:2][CH2:3][C@@H:4]1F
product: F[CH:4]=[CH2:3].N[CH:1]=[O:2]
bonds: broken C1-C4, O2-C3
barrier: 238 ± 2 kJ/mol
reaction energy: -30 ± 2 kJ/mol

reactant: F[C@H]1C[O:3][C@H:2]1[NH2:1]
product: FC(C[OH:3])[CH:2]=[NH:1]
bonds: broken N1-H4, C2-O3; formed O3-H4
barrier: 240 ± 2 kJ/mol
reaction energy: -31 ± 2 kJ/mol

reactant: N[C@H:1]1[C@@H](F)[CH2:3][O:2]1
product: N[CH2:1]C(F)[CH:3]=[O:2]
bonds: broken C1-O2, C3-H4; formed C1-H4
barrier: 244 ± 2 kJ/mol
reaction energy: -49 ± 2 kJ/mol

reactant: N[C@@H]1O[CH2:1][C@@H:2]1[F:3]
product: NC1O[CH:1]=[CH:2]1.[FH:3]
bonds: broken C1-H4, C2-F3; formed F3-H4
barrier: 291 ± 2 kJ/mol
reaction energy: +68 ± 2 kJ/mol

reactant: N[C@@H:1]1OC[C@@H:2]1[F:3]
product: N[C:1]1([F:3])OC[CH2:2]1
bonds: broken C1-H4, C2-F3; formed C1-F3, C2-H4
barrier: 312 ± 2 kJ/mol
reaction energy: -51 ± 2 kJ/mol

reactant: O=C1C/[C:4]1=N/[CH3:3].OC1C[CH:1]=[C:2]1F
product: O=C1C[C@:4]1(N=[CH2:3])[C@@H:1]1C[C@H](O)[C@H:2]1F
bonds: broken C3-H5; formed C1-C4, C2-H5
barrier: 104 ± 4 kJ/mol
reaction energy: -172 ± 4 kJ/mol

reactant: O=C1C/[C:4]1=N/[CH3:3].OC1C[CH:1]=[C:2]1F
product: O=C1C[C@:4]1(N=[CH2:3])[C@H:1]1C[C@H](O)[C@@H:2]1F
bonds: broken C3-H5; formed C1-C4, C2-H5
barrier: 106 ± 4 kJ/mol
reaction energy: -170 ± 4 kJ/mol

reactant: C=[C:1]=C(CN)C(Cl)=[CH2:2]
product: C=[C:1]1C(CN)=C(Cl)[CH2:2]1
bonds: formed C1-C2
barrier: 148 ± 2 kJ/mol
reaction energy: -31 ± 2 kJ/mol

reactant: NCC(=C=[CH2:1])C(Cl)=[CH2:2]
product: NC/C(C#[CH:1])=C(\Cl)[CH3:2]
bonds: broken C1-H3; formed C2-H3
barrier: 214 ± 2 kJ/mol
reaction energy: -7 ± 2 kJ/mol

reactant: C=[C:2](C(=C=[CH2:1])CN)[Cl:3]
product: C=[C:2]=C(C#[CH:1])CN.[ClH:3]
bonds: broken C1-H4, C2-Cl3; formed Cl3-H4
barrier: 264 ± 2 kJ/mol
reaction energy: +127 ± 2 kJ/mol

reactant: CC#C[C@:1]12[O:2][C@H:3]1[P:4]2Cl
product: CC#C/[C:1]([CH:3]=[O:2])=[P:4]\Cl
bonds: broken C1-O2, C3-P4
barrier: 96 ± 3 kJ/mol
reaction energy: -190 ± 2 kJ/mol

reactant: CC#C[C@:1]12[O:2][C@H:3]1[P:4]2Cl
product: CC#C[C:1](=[O:2])/[CH:3]=[P:4]\Cl
bonds: broken C1-P4, O2-C3
barrier: 104 ± 2 kJ/mol
reaction energy: -174 ± 2 kJ/mol

reactant: CC#C[C@]12[O:1][C@H:2]1[P:3]2[Cl:4]
product: CC#C[C@@]12[O:1][P:3]1[C@H:2]2[Cl:4]
bonds: broken O1-C2, P3-Cl4; formed O1-P3, C2-Cl4
barrier: 147 ± 3 kJ/mol
reaction energy: -25 ± 2 kJ/mol

reactant: Cl[P:3]1[C@@H]2O[C@@:2]21C#C[CH3:1]
product: Cl[PH:3]C1O[C:2]1=C=C=[CH2:1]
bonds: broken C1-H4, C2-P3; formed P3-H4
barrier: 225 ± 3 kJ/mol
reaction energy: +25 ± 2 kJ/mol